Computed reactions, easiest found (gas phase, no zero-point energy; products apart; closed-shell steps only)

{"reactant": "CNSB(C)O", "reactions_kj_mol": [{"product": "C[NH+]1S[B-]1(C)O", "barrier": 65, "reaction_energy": 31, "error": 2, "type": "ring closure (ring of 3)"}, {"product": "C.CNSB=O", "barrier": 307, "reaction_energy": 103, "error": 2, "type": "loss of methane"}, {"product": "CNB(O)SC", "barrier": 407, "reaction_energy": -112, "error": 2}]}


{"reactant": "CN1N[C@@H]2CN[C@H]1C2", "reactions_kj_mol": [{"product": "C=N[C@@H]1C[C@H](N)CN1", "barrier": 282, "reaction_energy": -60, "error": 2}, {"product": "CC1CN=CN(C)N1", "barrier": 311, "reaction_energy": -22, "error": 2}, {"product": "C1N[C@@H]2CN[C@@H](C2)N1", "barrier": 401, "reaction_energy": -98, "error": 9}, {"product": "CC1NCC=NN1C", "barrier": 443, "reaction_energy": -16, "error": 2}]}